Retro-[4+2] cycloaddition, calculated barrier and reaction energy (gas phase, electronic energies; products apart; closed-shell steps only; from a machine-learned potential, ±0.7 kcal/mol)

(barrier, reaction energy; kcal/mol)
CC1(Cl)CSC(Cl)=CN1 → C=C(C)Cl.N=CC(=S)Cl: 55, 36
O=C1CN=C(Cl)C(F)(Cl)S1 → C=N/C(Cl)=C(\F)Cl.O=C=S: 50, 14
CC1=C=C(C)[C@H]2C[C@H]2S1 → C1=CC1.CC#CC(C)=S: 59, 48
COC1=C=C(C)NCO1 → C=O.COC#CC(C)=N: 38, 20
Cc1con(N)so1 → CC(=O)C=O.NN=S: 7, -9
CC1C=NN(C)CN1C → C/C=C\N=N\C.C=NC: 53, 34
O=C1CCN=C(F)C1CO → C=C=O.C=N/C(F)=C/CO: 78, 54
C=CC1CN=CN(C)N1C → C=C/C=N\C.C=N/C=N/C: 44, 16
C=C[C@H]1SSC(C)=C[C@]1(N)Cl → C=CC=S.CC(=S)/C=C(\N)Cl: 34, 26
CC1COC2=C(C2)O1 → C=CC.O=C1CC1=O: 33, -4
CC1=NOCOC1C → C/C=C(\C)N=O.C=O: 50, 37
C=C[C@H]1SSC(C)=C[C@]1(N)Cl → C=CC=S.CC(=S)/C=C(/N)Cl: 46, 35